Calculated reactions, lowest barriers found (electronic energies, gas phase; relative to separate molecules; from a machine-learned potential, ±0.7 kcal/mol)

CNSC(C)O.N=C=C1CC1
* CC(O)SN(C)C(=N)C1CC1, barrier 43.6 kcal/mol, ΔE = -48.1 kcal/mol
* CNSC(C)OC1(C=N)CC1, barrier 58.5 kcal/mol, ΔE = -30.5 kcal/mol
* CNSC(C)OCCC=C=N, barrier 60.3 kcal/mol, ΔE = -29.5 kcal/mol
O=C(Cl)C12CC1=C2F
* C=C1C(F)=C1C(=O)Cl, barrier 33.5 kcal/mol, ΔE = -16.3 kcal/mol
* O=C=C1CC(Cl)=C1F, barrier 38.9 kcal/mol, ΔE = -37.0 kcal/mol
* O=C(Cl)C1=C(F)C=C1, barrier 45.2 kcal/mol, ΔE = -20.1 kcal/mol